Loss of ethanol, calculated barrier and reaction energy (gas phase, electronic energies; products apart; closed-shell steps only; ±0.6 kcal/mol)

barrier, reaction energy in kcal/mol
CCOC(Cl)(Br)PCl | CCO.Cl/P=C(/Cl)Br | 60 | 18
CCOC(Cl)(Br)PCl | CCO.Cl/P=C(\Cl)Br | 59 | 18
CCOC(N)SC | CCO.CSC=N | 52 | 12
C=C(OCC)C(N)(Br)OC | C#CC(N)(Br)OC.CCO | 84 | 41
CC(=O)ONCCCO | C=NOC(C)=O.CCO | 103 | 20
CCOC1(O)CPO1 | CCO.O=C1CPO1 | 42 | 4